Easiest reactions found, calculated (electronic energies, gas phase; reactants and products apart; closed-shell steps only; from a machine-learned potential)

**C=C(C(C)C)[SiH](C)O**
* C=CC(C)C.C[SiH]=O, Ea = 62.7 ± 0.6 kcal/mol, energy change 42.6 ± 0.6 kcal/mol
* CC(C)[C@@]1(C)O[Si@@H]1C, Ea = 68.8 ± 0.6 kcal/mol, energy change 26.6 ± 0.6 kcal/mol
* C=CC(C)C.C[Si-]=[OH+], Ea = 74.8 ± 2.1 kcal/mol, energy change 43.3 ± 0.6 kcal/mol
* C=C[C@@H](C)C[Si@H](C)O, Ea = 103.1 ± 0.6 kcal/mol, energy change 1.6 ± 0.6 kcal/mol

---

**C=C(O)C(F)F.NCC(N)SN**
* C[C@@](O)(C(F)F)[C@@H](N)[C@@H](N)SN, Ea = 46.1 ± 0.9 kcal/mol, energy change -25.2 ± 0.8 kcal/mol
* NC[C@@H](NC[C@@H](O)C(F)F)SN, Ea = 55.6 ± 0.9 kcal/mol, energy change -14.4 ± 0.8 kcal/mol

---

**CC[Si@@H]1[C@@H](F)[C@@H]1C=O**
* CC[Si@H]1OC=C[C@@H]1F, Ea = 16.5 ± 0.6 kcal/mol, energy change -43.9 ± 0.6 kcal/mol
* C/C=[SiH]\C(F)/C=C\O, Ea = 35.3 ± 0.6 kcal/mol, energy change 23.4 ± 0.6 kcal/mol
* CC[SiH2]C(F)C=C=O, Ea = 35.3 ± 0.6 kcal/mol, energy change -6.2 ± 0.6 kcal/mol
* CC[SiH](F)/C=C/C=O, Ea = 46.1 ± 0.6 kcal/mol, energy change -65.2 ± 0.6 kcal/mol
* CC[Si@H]1/C(=C\O)[C@@H]1F, Ea = 60.0 ± 0.6 kcal/mol, energy change 15.6 ± 0.6 kcal/mol
* CC[SiH]1C=C1C=O.F, Ea = 64.1 ± 0.6 kcal/mol, energy change 14.2 ± 0.6 kcal/mol